Calculated barriers (electronic energies, gas phase; relative to separate molecules; closed-shell steps only)

{"reactant": "CCN[C@@H](N)[C@@H]1C[C@@H]1C", "reactions_kcal_mol": [{"product": "CCNC(N)C=C(C)C", "barrier": 70.7, "error": 2.1}, {"product": "CCN[C@@H]([NH3+])[C-]1C[C@@H]1C", "barrier": 74.2, "error": 0.6, "type": "[1,3] hydrogen shift"}, {"product": "CC1CC1.CCN[C]N", "barrier": 74.3, "error": 0.6}, {"product": "C=C(C)CC(N)NCC", "barrier": 78.6, "error": 2.1}]}

{"reactant": "CN(N)SC(N)F", "reactions_kcal_mol": [{"product": "CN(N)SC=N.F", "barrier": 40.5, "error": 0.5, "type": "loss of hydrogen fluoride"}, {"product": "C=NSC(N)F.N", "barrier": 73.3, "error": 0.5, "type": "loss of ammonia"}]}

{"reactant": "COC1(OC)[C@@H](N)[C@@H]1P", "reactions_kcal_mol": [{"product": "COC(C=P)(CN)OC", "barrier": 51.3, "error": 0.6}, {"product": "COC(C=N)(CP)OC", "barrier": 54.4, "error": 2.1}]}

{"reactant": "NC1=CC(F)N1.Nc1noc(Cl)n1", "reactions_kcal_mol": [{"product": "N=c1nc(Cl)on1[C@@H]1[C@@H](N)N[C@@H]1F", "barrier": 48.1, "error": 0.9, "type": "addition"}, {"product": "N[C@@]1([C@]2(N)N=C(Cl)ON2)C=C(F)N1", "barrier": 68.9, "error": 0.9, "type": "addition"}]}

{"reactant": "COC1CNCO1", "reactions_kcal_mol": [{"product": "C=NCC(O)OC", "barrier": 50.7, "error": 0.5}, {"product": "COCNCC=O", "barrier": 78.7, "error": 0.5}, {"product": "CO/C=C/NCO", "barrier": 81.3, "error": 0.5}, {"product": "CO/C=C\\NCO", "barrier": 81.3, "error": 0.5}, {"product": "C=O.COCC=N", "barrier": 90.1, "error": 0.5, "type": "loss of formaldehyde"}]}

{"reactant": "OC1(S)OCCS1", "reactions_kcal_mol": [{"product": "O=C1OCCS1.S", "barrier": 32.1, "error": 0.5, "type": "loss of hydrogen sulfide"}, {"product": "O=C(S)OCCS", "barrier": 33.4, "error": 0.5}, {"product": "OC(=S)OCCS", "barrier": 34.7, "error": 0.5}, {"product": "OCCSC(O)=S", "barrier": 35.8, "error": 0.5}, {"product": "O.S=C1OCCS1", "barrier": 39.2, "error": 0.5, "type": "loss of water"}, {"product": "O=C(S)SCCO", "barrier": 39.2, "error": 0.5}]}